Addition, calculated reaction energy (gas phase, electronic energies; relative to separate molecules; closed-shell steps only; machine-learned potential, ±0.8 kcal/mol)

reaction energy in kcal/mol
CNC(F)N=O.NN=C=C(N)O | CNC(F)N(O)/C(=N\N)C(=N)O | -58.9
C=C(S)NCC.CPC(=O)F | CCNC(=S)CC(O)(F)PC | -24.9
C=C=CCCl.N=C=C1CC1=O | C=C(CCCl)C1(C#N)CC1=O | -64.2
C=C=CCCl.N=C=C1CC1=O | N#CC1(C/C=C\CCl)CC1=O | -63.8
COC(=S)CO.FC(Cl)C1=NC1 | CO/C(=C/O)S[C@@]1([C@@H](F)Cl)CN1 | -19.4
C=C1CC(=S)O1.NC#CCCBr | CC1(C(=C=N)CCBr)CC(=S)O1 | -42.1
CC/N=C(/C)S.ClC1N=CCO1 | CC/N=C(/C)S[C@@H]1CO[C@H](Cl)N1 | -14.7
CC(Br)C#CN.NC(=S)SSS | CC(Br)=C=C(N)SC(N)SSS | -7.0
O=C1CC=CS1.O=c1o[nH]cc1F | O=C1ON[C@@H](Oc2cccs2)[C@@H]1F | -6.1
CN(N)C=S.FCC([SiH3])Cl | CN(N)CS[SiH2]C(Cl)CF | -22.9
C1=CNNCN1.C=COOC#N | C=COOC(=N)N1C=CNNC1 | -34.2
CNN(C)CS.Fc1nsos[nH]c1=S | CN(CS)N(C)SC1NSOSN=C1F | 0.8
C=C(Cl)C(O)Br.N/N=C/C(N)=O | N=C(/C=N/N)OC[C@@H](Cl)[C@H](O)Br | -3.7
BC#C.O/C=C/NO | B/C=C/O/C=C/NO | -31.0
CC/N=C(/C)S.ClC1N=CCO1 | CCN([C@@H](C)S)[C@H]1COC(Cl)=N1 | -13.2
CC(O)NC=S.CC(O)P(C)N | C[C@@H](O)[NH2+][C@H]([S-])NP(C)[C@@H](C)O | 12.8
C=C(C)CSC.CC1=C(N)P1 | CSCC(C)(C)C1(C)PC1=N | -23.1
C=C(ON)OP.NC1CPSC1 | C[C@@](N[C@@H]1CPSC1)(ON)OP | -27.1
C#CC(N)=C=S.C[C@@H]1O[C@@]1(F)Cl | C=C(C[C@@H]1O[C@@]1(F)Cl)C(N)=C=S | -40.8
C=C(Cl)C(O)Br.N/N=C/C(N)=O | NC(=O)/C=N/NC[C@@H](Cl)[C@H](O)Br | -21.8
C=NC1CC1=C.S=CC1CN1 | C=N[C@@H]1C[C@@]1(C)N1C[C@H]1C=S | -32.2
Brc1ncon1.C=NC/C=C/N | C=NC/C=C(/N)C1N=C(Br)NO1 | 4.5
C=CC(=O)OC.CC(F)(Cl)Br | CO/C(O)=C/CCC(F)(Cl)Br | 5.6
C#COC(=C)C.CC(N)(F)CS | C#CO[C@@H](C)CSC[C@](C)(N)F | -20.1
C=CN(C)NC.C=COCCP | C=C(C[CH-][NH+](C)NC)OCCP | 31.5